Calculated reactions, lowest barriers found (gas phase, no zero-point energy; relative to separate molecules)

From C=CN(C)C=C.SC1=NC1Cl

| product | barrier (kcal/mol) | reaction energy (kcal/mol) |
|---|---|---|
| C=CN(C)[C@@H](C)N1C(=S)[C@H]1Cl | 5.1 ± 0.8 | -23.1 ± 0.8 |
| C=CN(C)CCC1(S)N=C1Cl | 29.4 ± 0.8 | -15.6 ± 0.8 |
| C=CN(C)C(C)N1C(S)=C1Cl | 45.0 ± 0.8 | +17.8 ± 0.8 |

From C[O+]1CC1C#N

| product | barrier (kcal/mol) | reaction energy (kcal/mol) |
|---|---|---|
| C/[O+]=C\CC#N | 37.9 ± 0.4 | -23.8 ± 0.4 |
| C[N+]#CC1CO1 | 48.8 ± 0.4 | -22.1 ± 0.4 |
| [C-]#[N+]C1C[O+]1C | 60.7 ± 0.4 | +18.5 ± 0.4 |

From CC[C@@]1(C#CF)NC[C@@H]1O

| product | barrier (kcal/mol) | reaction energy (kcal/mol) |
|---|---|---|
| CCC(=C=CF)NCC=O | 30.1 ± 0.8 | -29.7 ± 0.7 |
| CCC12[C-]=C(F)[NH+]1CC2O | 42.4 ± 0.7 | +28.1 ± 0.7 |
| CC[C@@]12/C(=C\F)N1C[C@@H]2O | 71.9 ± 0.7 | -8.0 ± 0.7 |

From CC1=C2CC12Br.CCC/N=N\C

| product | barrier (kcal/mol) | reaction energy (kcal/mol) |
|---|---|---|
| CC[C@@H](/N=N\C)[C@@H]1CC(Br)=C1C | 15.1 ± 0.9 | -68.6 ± 0.9 |